Calculated relative energies of isomers, kJ/mol (gas phase, electronic energies; best shapes found; machine-learned potential)

C1C[C@H]2CS[C@H]2N1 < SCC1=CNCC1 < S/C=C1/CCNC1 < C=[NH+][CH-]C(=C)CS
0, 12 ± 2, 29 ± 2, 175 ± 2

---

O=C1N=C2[C@H](F)OCS[C@H]2N1 < O=C1NC2=C(F)OCSC2N1 < NC1SCOC(F)=C1N=C=O < N[C@H]1S[C@H]2O[C@@]2(F)/C1=N\C=O < N=CSCOC(F)=C=NC=O
0, 13 ± 3, 68 ± 3, 164 ± 3, 313 ± 3

---

C[O+]1COCCC1Cl < COC/[O+]=C/CCCl < COC[OH+]/C=C/CCl
0, 1 ± 2, 84 ± 2

---

CC(=O)c1cncs1 < O=CCc1cncs1 < O=C/C=C1\CN=CS1 < c1ncc(C2CO2)s1 < C1=NC2OCC=C1S2
0, 41 ± 2, 85 ± 2, 134 ± 2, 323 ± 2

---

CC1(Cl)COCO1 < C/C(Cl)=C\OCO < C=C(Cl)COCO
0, 53 ± 2, 64 ± 2

---

CCC(=O)N(C)C(C)N < C/N=C(/CC(C)N)OC < C=C(OC)N(C)C(C)N
0, 97 ± 3, 147 ± 3

---

C/C=C/C[NH3+] < CCC1C[NH2+]1 < C[CH+]CCN < [CH2+]CCCN
0, 39 ± 2, 166 ± 1, 212 ± 1

---

CC1CCC(N)=N1 < CC1CCC(=N)N1 < N=C1CCCCN1 < NC1(N)C=CCC1 ≈ NC1(N)CC=CC1 < C=CCCC(=N)N < NC1CC=CCN1 < C=CCC=C(N)N < C=CCNC(=C)N
0, 7 ± 2, 11 ± 2, 60 ± 2, 60 ± 2, 75 ± 2, 78 ± 2, 110 ± 2, 133 ± 2

---

C/C=C/C(O)=[OH+] < C=CCC(O)=[OH+] < [O+]#CCCCO < CC(O)CC#[O+] < C[CH+]CC(=O)O
0, 32 ± 1, 54 ± 1, 72 ± 1, 128 ± 1

---

C=C(C)C[SiH2]N < C=C(C)CN[SiH3] < NCC1C[SiH2]C1 < C=C(CN)C[SiH3] < CC1(C[SiH3])CN1
0, 77 ± 2, 108 ± 2, 126 ± 2, 165 ± 2